Isomers by computed energy, kcal/mol (gas phase, no zero-point energy; best shapes found; machine-learned potential, ±0.6 kcal/mol)

C[C@@H]1CC[Si@@](C)(O)C1  0.0
C[C@@H]1CCC[Si@@H](O)C1  7.5
C=CCC(C)C[SiH2]O  37.3
CCCC(C)C[SiH]=O  44.5
CC(C)CCC[SiH]=O  44.8
CC(C)CC/C=[SiH]\O  56.8
CCCC(C)/C=[SiH]\O  56.9

O=C(O)C1CC=CSC1  0.0
C=CCS/C=C/C(=O)O  19.6
C=CCC(C=S)C(=O)O  23.6
C=CCSC=C=C(O)O  65.8

Cc1ccc(Oc2ccccc2)o1  0.0
CC#CCC(=O)Oc1ccccc1  13.9
CC1=C=CC(=O)O[C@@H]2C=CC=C[C@@H]12  47.2
CC1=C=CC(Oc2ccccc2)O1  66.6

COC[C@@H]1C=NCC[C@H]1O  0.0
COCC/C=N\CCC=O  15.8
CC/N=C\C(C=O)COC  17.4
C=NCC(COC)C(=C)O  20.9